Addition, calculated (gas phase, electronic energies; relative to separate molecules; closed-shell steps only; machine-learned potential)

(barrier, reaction energy; kcal/mol)
- C=C1CCO1.SNC1=CC2=NC=NN12 → C[C@@]1([C@@H]2C3=NC=NN3/C2=N\S)CCO1: 17 ± 1, -56 ± 1
- C=C1NCON1.CC=C=C(F)S → CC(/C=C(\F)S)CC1=NOCN1: 19 ± 1, -58 ± 1
- CC(=S)N(C)C.Oc1cnco1 → CN(C)C(C)(S)Oc1cnco1: 21 ± 1, +4 ± 1
- C=C1CON1.C=CC#CCl → ClC#CCCCC1=NOC1: 22 ± 1, -39 ± 1
- C=C(C)C(N)=O.S=C1SCS1 → C=C(CSC1SCS1)C(N)=O: 34 ± 1, -2 ± 1
- C#COC.SC=C1COC1 → CO/C=C/C(S)C1=COC1: 36 ± 1, -46 ± 1
- C=CONSC.N=NC(S)CO → CSNOC(C)N/N=C(/S)CO: 36 ± 1, -29 ± 1
- CC(Br)=C=O.N/C=C(\F)CN → C=C(Br)C(=O)[C@@H](N)[C@H](F)CN: 40 ± 1, -28 ± 1
- C=CC(=O)O.N/C(Cl)=C(\F)Cl → C=CC(=O)O[C@@](F)(Cl)[C@@H](N)Cl: 41 ± 1, -21 ± 1
- BrOC1=NCC1.C=C(Cl)N(C)S → CN(S)C(Cl)CN1CC=C1OBr: 48 ± 1, -8 ± 1
- C/C=N/C(=O)F.C=C(C)CCBr → C=C(C)[C@@H](CBr)[C@@H](C)/N=C(\O)F: 51 ± 1, -3 ± 1
- C=CC(Cl)SC.C[SiH2]C(O)S → C[SiH2][C@@H](O)S[C@@H](C)[C@H](Cl)SC: 52 ± 2, -25 ± 1
- CNOCC=O.O=Cc1nnc(O)o1 → CNOCC(=O)[C@@]1(O)N=N[C@H](C=O)O1: 58 ± 1, 0 ± 1
- CNC1=NCS1.N#CCC(=N)Cl → C/N=C1/SCN1/N=C/CC(=N)Cl: 60 ± 1, +19 ± 1
- C=C(C)NC.FCC(F)CBr → CN[C@@H](C)C[C@@H](Br)[C@H](F)CF: 89 ± 1, -18 ± 1